Loss of methanol: 6 computed examples (gas phase, no zero-point energy; products apart; closed-shell steps only)

reaction energy, barrier in kcal/mol
CO[C@@]1(O)[C@H](C)[C@]1(N)N=S → CO.C[C@H]1C(=O)[C@@]1(N)N=S: +23.9 ± 0.7, 48.8 ± 2.1
CO/C(N)=C/C(C)N → CC(N)C=C=N.CO: +30.4 ± 0.6, 65.2 ± 0.6
CON(C)[C@@]1(C)CPC[C@H]1C → C=N[C@@]1(C)CPC[C@H]1C.CO: -17.1 ± 0.8, 57.4 ± 0.8
CO[C@@]1(C)NCN[C@@H]1SC → CO.CSC1NCN=C1C: +8.6 ± 0.7, 49.9 ± 0.7
CCN(OC)C(C)SC → C/C=N\C(C)SC.CO: -16.1 ± 0.6, 66.9 ± 0.6
CO[C@@H](N)[C@@H]1CSN1C → CN1SCC1C=N.CO: +18.4 ± 0.6, 60.0 ± 0.6